Computed activation energies (gas phase, no zero-point energy; relative to the pair in contact; machine-learned potential, ±2 kJ/mol)

From O.[NH-]c1ccccc1
* NC1(O)C=C[CH-]C=C1, activation energy 147 kJ/mol  (addition)

---

From C=[N+]([O-])[O-].N#C/C=C/Br
* N#C/C=C/C[N+](=O)[O-].[Br-], activation energy 24 kJ/mol  (substitution at carbon)
* C[N+](=O)[O-].N#C/[C-]=C/Br, activation energy 61 kJ/mol  (hydrogen transfer between molecules)
* C[N+](=O)[O-].N#C/C=[C-]/Br, activation energy 70 kJ/mol  (hydrogen transfer between molecules)

---

From CC(=[OH+])CCF.O
* CC(=O)CC[OH2+].F, activation energy 184 kJ/mol
* CC(O)(C[OH2+])CF, activation energy 197 kJ/mol